Easiest computed reactions found for O=C/C=C/S, by partner (electronic energies, gas phase; relative to separate molecules; ±0.6 kcal/mol)

barrier and reaction energy in kcal/mol
nitrone → CN1C[C@@H](C=O)[C@H](S)O1   10   -26
phenol → O=C[C@@H](C=S)[C@H]1CC=CC=C1O   40   +14
ethanol → CCOC(O)/C=C/S   35   -6
1,3-butadiene → O=C[C@@H]1CC=CC[C@H]1S   20   -39
dimethylamine → CN(C)C(S)/C=C\O   9   -15
isoprene → C=CC(C)(C)C(C=O)C=S   20   -14